Easiest reactions found, calculated (gas phase, no zero-point energy; reactants and products apart; closed-shell steps only)

Reactions of C=CP1CC1=O.CCN(S)CF
* C=CPCC(=O)C(C)N(S)CF, Ea = 47.5 ± 0.8 kcal/mol; ΔE = -36.0 ± 0.8 kcal/mol
Reactions of C=C(O)/C(=N\N)C(O)F
* C/C(O)=C(\N=N)C(O)F, Ea = 29.2 ± 0.7 kcal/mol; ΔE = -0.5 ± 0.6 kcal/mol  ([1,5] hydrogen shift)
* C=C(O)/C(C=O)=N\N.F, Ea = 41.6 ± 0.6 kcal/mol; ΔE = 5.5 ± 0.6 kcal/mol  (loss of hydrogen fluoride)
* C=C(O)/C(=[NH+]\N)C([O-])F, Ea = 42.0 ± 0.7 kcal/mol; ΔE = 38.7 ± 0.6 kcal/mol  ([1,4] hydrogen shift)
* CC(O)=C=NN.O=CF, Ea = 53.2 ± 0.6 kcal/mol; ΔE = 28.3 ± 0.6 kcal/mol
* CC(=O)/C(=N\N)C(O)F, Ea = 55.6 ± 0.7 kcal/mol; ΔE = -14.0 ± 0.6 kcal/mol  ([1,3] hydrogen shift)
Reactions of B/C(=C\CC)C(=C)F
* BF.C=C=C=CCC, Ea = 33.1 ± 0.6 kcal/mol; ΔE = 6.8 ± 0.6 kcal/mol
* BC1=C(F)CC1CC, Ea = 37.7 ± 0.6 kcal/mol; ΔE = 4.8 ± 0.6 kcal/mol  (ring closure (ring of 4))
* B/C(=C(/C)F)C1CC1, Ea = 61.2 ± 0.6 kcal/mol; ΔE = 6.6 ± 0.6 kcal/mol
* BC(=C=C)/C=C/C.F, Ea = 74.3 ± 0.6 kcal/mol; ΔE = 22.1 ± 0.6 kcal/mol  (loss of hydrogen fluoride)
* B/C(=C(\C)F)C1CC1, Ea = 82.3 ± 0.6 kcal/mol; ΔE = 3.2 ± 0.6 kcal/mol
Reactions of NC1=C2CC2S1
* NC(=S)C1=CC1, Ea = 16.6 ± 0.4 kcal/mol; ΔE = -28.1 ± 0.4 kcal/mol  (ring opening)
* NC#CCC=S, Ea = 16.7 ± 0.5 kcal/mol; ΔE = -25.1 ± 0.4 kcal/mol
* N=C1S[C@@H]2C[C@H]12, Ea = 37.3 ± 0.5 kcal/mol; ΔE = -42.9 ± 0.5 kcal/mol  ([1,3] hydrogen shift)
Reactions of C/C=C(\CN)[SiH2]N
* C=C[C-](C[NH3+])[SiH2]N, Ea = 44.4 ± 0.5 kcal/mol; ΔE = 40.4 ± 0.5 kcal/mol  ([1,5] hydrogen shift)
Reactions of C=CCNC(=C)CCO
* C=CCCC(=N)CCO, Ea = 34.1 ± 0.6 kcal/mol; ΔE = -11.0 ± 0.6 kcal/mol  ([3,3] sigmatropic shift)
* C=CCNC(=C)C.C=O, Ea = 35.3 ± 0.6 kcal/mol; ΔE = 18.4 ± 0.6 kcal/mol  (loss of formaldehyde)
* C=CC/N=C(/C)CCO, Ea = 64.8 ± 0.6 kcal/mol; ΔE = -0.6 ± 0.6 kcal/mol  ([1,3] hydrogen shift)
* C=C1NCCCC1CO, Ea = 101.0 ± 0.7 kcal/mol; ΔE = -19.1 ± 0.6 kcal/mol
Reactions of CC(=C=CS)/C(F)=C(\O)CN
* CC(=C\C=S)/C(F)=C(\O)CN, Ea = 43.8 ± 0.8 kcal/mol; ΔE = -20.0 ± 0.8 kcal/mol  ([1,3] hydrogen shift)
Reactions of CC(=S)/N=C\CC#CO
* CC1=NC2CC2=C(O)S1, Ea = 24.6 ± 0.7 kcal/mol; ΔE = -16.4 ± 0.6 kcal/mol
* CC1=N[C@@H]2C[C@]2([C]O)S1, Ea = 24.9 ± 0.6 kcal/mol; ΔE = 0.3 ± 0.6 kcal/mol
* CC(=S)NC1CC1=C=O, Ea = 36.3 ± 0.6 kcal/mol; ΔE = -20.5 ± 0.6 kcal/mol
* C=C(S)/N=C\CC#CO, Ea = 60.2 ± 0.6 kcal/mol; ΔE = 10.2 ± 0.6 kcal/mol  ([1,3] hydrogen shift)
* CC(=S)/N=C\CC=C=O, Ea = 61.6 ± 0.6 kcal/mol; ΔE = -30.6 ± 0.6 kcal/mol
Reactions of CN1C(C=O)=C1CCl
* C=NC(=C=CO)CCl, Ea = 25.2 ± 0.6 kcal/mol; ΔE = -30.0 ± 0.6 kcal/mol
* CN1C(=C/O)/C1=C\Cl, Ea = 42.9 ± 0.6 kcal/mol; ΔE = -9.6 ± 0.6 kcal/mol  ([1,5] hydrogen shift)
* C=C1C(=C=O)N1C.Cl, Ea = 49.6 ± 0.7 kcal/mol; ΔE = 4.2 ± 0.6 kcal/mol  (loss of hydrogen chloride)
Reactions of C=C(S)C(C)=N.C=NNCN
* CC(=N)C(=S)CCNNCN, Ea = 19.4 ± 0.8 kcal/mol; ΔE = -12.6 ± 0.8 kcal/mol  (addition)
* CC(=N)C(=S)CN(C)NCN, Ea = 80.9 ± 0.8 kcal/mol; ΔE = -7.9 ± 0.8 kcal/mol  (addition)
Reactions of C[C@@](N)(CCN)[C@@H](CO)CP
* C=C(CP)C(C)(N)CCN.O, Ea = 77.0 ± 0.8 kcal/mol; ΔE = 12.3 ± 0.8 kcal/mol  (loss of water)
* C[C@H](COP)[C@](C)(N)CCN, Ea = 88.0 ± 0.8 kcal/mol; ΔE = -3.7 ± 0.8 kcal/mol
* C.N=C(CCN)C(CO)CP, Ea = 88.5 ± 2.1 kcal/mol; ΔE = 10.8 ± 0.8 kcal/mol  (loss of methane)
Reactions of CO/C(Br)=C/N.N=C1CC1(N)F
* CO[C@@](Br)(C=N)[C@]1(N)C[C@]1(N)F, Ea = 32.2 ± 0.9 kcal/mol; ΔE = -36.3 ± 0.8 kcal/mol  (addition)